Isomers, calculated energies in kcal/mol (gas phase, electronic energies; best shapes found)

| isomer | energy |
|---|---|
| C=C(N=O)C(N)/C=N/O | 0 |
| C[C@]1(N=O)[C@H](N)[C@H]1N=O | 20 ± 1 |
| NC1C=[N+](O)C/C1=N/[O-] | 29 ± 1 |
| C/C(=N/[O-])C(N)C#[N+]O | 40 ± 2 |

| isomer | energy |
|---|---|
| O=C(O)Cc1cccc([O-])c1 | 0 |
| O=C(O)Cc1[c-]c(O)ccc1 | 35 ± 1 |
| O=C(O)Cc1cc[c-]c(O)c1 | 38 ± 1 |